Calculated relative energies of isomers, kcal/mol (gas phase, electronic energies; best shapes found; ±0.6 kcal/mol)

CC1=CCN2CCSC12  0.0
C=CC(C)C1=NCCS1  2.2
C[C@@H]1[C@H](C)[C@@]12N=CCS2  11.7
C[C@@H]1[C@H](C)[C@]12N=CCS2  12.4
C=CC(C)C(=S)/N=C\C  17.4
C=CC(C)=C=NCCS  31.1
C[C@@H]1[C@@H]2CN3CCS[C@@]123  36.7
C=CC(C)C1=[NH+][CH-]CS1  45.3

CC#CCOC(=O)OCc1ccncc1  0.0
CC1=C=COC(OCc2ccncc2)O1  45.0
CC1=C=COC1(O)OCc1ccncc1  53.2